Computed barriers and reaction energies (gas phase, no zero-point energy; relative to separate molecules; products apart, ions in contact; closed-shell steps only)

reactant: C[C@]1(CO)C[C@@H:2]([CH2:3][SH:4])C1=[CH2:1]
product: CC1(CO)C[CH:2]=C1[CH3:1].[CH2:3]=[S:4]
bonds: broken C2–C3, S4–H5; formed C1–H5
barrier: 185 ± 3 kJ/mol
reaction energy: 121 ± 3 kJ/mol

reactant: C=[C:1]1[C@@](C)(CO)C[C@H:2]1[CH2:3][SH:4]
product: C=[C:1]1[C@@](C)(CO)C[C@@H:2]([SH:4])[CH2:3]1
bonds: broken C1–C2, C3–S4; formed C1–C3, C2–S4
barrier: 342 ± 3 kJ/mol
reaction energy: -77 ± 3 kJ/mol


reactant: C/C=C/C(=O)[O:1][CH:2](NC)[OH:3]
product: C/C=C/C(=O)[OH:1].CN[CH:2]=[O:3]
bonds: broken O1–C2, O3–H4; formed O1–H4
barrier: 86 ± 3 kJ/mol
reaction energy: -11 ± 3 kJ/mol

reactant: C/C=C/C(=O)O[CH:1]([OH:2])[NH:3]C
product: C/C=C/C(=O)O[CH:1]=[O:2].C[NH2:3]
bonds: broken C1–N3, O2–H4; formed N3–H4
barrier: 174 ± 3 kJ/mol
reaction energy: 73 ± 3 kJ/mol

reactant: C/C=C/C(=O)O[CH:1]([OH:2])[NH:3]C
product: C/C=C/C(=O)O/[CH:1]=[N:3]\C.[OH2:2]
bonds: broken C1–O2, N3–H4; formed O2–H4
barrier: 242 ± 3 kJ/mol
reaction energy: 65 ± 3 kJ/mol

reactant: CNC(OC(=O)/[CH:2]=[CH:1]/C)[OH:3]
product: CN[C@@H]1OC(=O)[C@@H:2]([CH2:1]C)[O:3]1
bonds: broken O3–H4; formed C1–H4, C2–O3
barrier: 290 ± 3 kJ/mol
reaction energy: -21 ± 3 kJ/mol

reactant: CNC(O)OC(/C=C/[CH3:1])=[O:2]
product: CNC(O)O/C(=C/C=[CH2:1])[OH:2]
bonds: broken C1–H3; formed O2–H3
barrier: 336 ± 3 kJ/mol
reaction energy: 109 ± 3 kJ/mol


reactant: CC1=C(Cl)[PH:1]N1.O=CC1=[CH:2]C1O
product: CC1=[NH+][P:1]=C1Cl.[O-]/C=C1/C(O)[CH2:2]1
bonds: broken P1–H3; formed H3–C2
barrier: 104 ± 9 kJ/mol
reaction energy: 70 ± 9 kJ/mol

reactant: C[C:1]1=C(Cl)[PH:2]N1.OC1C(C=[O:3])=[CH:4]1
product: C[C:1]12N[P:2]1([O:3]/C=C1/C(O)[CH2:4]1)=C2Cl
bonds: broken P2–H5; formed C1–P2, P2–O3, H5–C4
barrier: 108 ± 4 kJ/mol
reaction energy: -180 ± 4 kJ/mol


reactant: C[C@]1(F)O[CH2:1][S:2][C@H:3](Cl)C1=[S:4]
product: CC(F)(O[CH:1]=[S:2])/C(=[CH:3]/Cl)[SH:4]
bonds: broken C1–H5, S2–C3; formed S4–H5
barrier: 195 ± 3 kJ/mol
reaction energy: 27 ± 3 kJ/mol

reactant: C[C@@:1]1([F:2])C(=S)[C@@H](Cl)S[CH2:4][O:3]1
product: C[C:1](C(=S)C(Cl)S[CH:4])=[O:3].[FH:2]
bonds: broken C1–F2, O3–C4, C4–H5; formed F2–H5
barrier: 257 ± 3 kJ/mol
reaction energy: 251 ± 3 kJ/mol

reactant: F[C@:2]1([CH3:1])C(=S)[C@@H](Cl)SC[O:3]1
product: F[C:2](C(=S)C(Cl)SC[OH:3])=[CH2:1]
bonds: broken C1–H4, C2–O3; formed O3–H4
barrier: 310 ± 3 kJ/mol
reaction energy: 84 ± 3 kJ/mol

reactant: C[C@]1(F)O[CH2:1][S:2][C@H:3](Cl)C1=S
product: CC(F)(O[CH3:1])C(=S)[C:3](Cl)=[S:2]
bonds: broken C1–S2, C3–H4; formed C1–H4
barrier: 329 ± 9 kJ/mol
reaction energy: 63 ± 3 kJ/mol


reactant: C=C1CO[C:1](C)([CH2:2][Br:3])[C:4](=C)C1
product: C=C1CO[C:1](C)([Br:3])[CH2:2][C:4](=C)C1
bonds: broken C1–C4, C2–Br3; formed C1–Br3, C2–C4
barrier: 222 ± 3 kJ/mol
reaction energy: -18 ± 3 kJ/mol

reactant: C=C1CC(=[CH2:4])[C:3](C)(CBr)[O:2][CH2:1]1
product: C=C(C/C(=[C:3](/C)CBr)[CH3:4])[CH:1]=[O:2]
bonds: broken C1–H5, O2–C3; formed C4–H5
barrier: 278 ± 3 kJ/mol
reaction energy: -19 ± 3 kJ/mol

reactant: C=C1CC(=C)[C:2](CBr)([CH3:3])[O:1]C1
product: C=C(CC(=C)[C:2](CBr)=[CH2:3])C[OH:1]
bonds: broken O1–C2, C3–H4; formed O1–H4
barrier: 285 ± 3 kJ/mol
reaction energy: 43 ± 3 kJ/mol

reactant: C=C1C(C)(CBr)OC[C:2](=[CH2:1])[CH2:3]1
product: C=C(C(C)(CBr)OC[C:2]#[CH:1])[CH3:3]
bonds: broken C1–H4, C2–C3; formed C3–H4
barrier: 496 ± 3 kJ/mol
reaction energy: 150 ± 3 kJ/mol


reactant: C[C@H]1[C@@H](C(C)(C)[NH2:3])OC[C:2]1=[CH2:1]
product: C[C@H]1[C@@H]2OC[C@@:2]1([CH3:1])[NH:3]C2(C)C
bonds: broken N3–H4; formed C1–H4, C2–N3
barrier: 265 ± 3 kJ/mol
reaction energy: -38 ± 3 kJ/mol

reactant: C=C1CO[C@H]([C:1](C)([CH3:2])[NH2:3])[C@@H]1C
product: C=C1CO[C@H]([C:1](C)=[NH:3])[C@@H]1C.[CH4:2]
bonds: broken C1–C2, N3–H4; formed C2–H4
barrier: 353 ± 9 kJ/mol
reaction energy: 50 ± 3 kJ/mol

reactant: C=C1[C@@H](C)[C@@H:3](C(C)(C)N)[O:2][CH2:1]1
product: C=C(C(C)[CH2:3]C(C)(C)N)[CH:1]=[O:2]
bonds: broken C1–H4, O2–C3; formed C3–H4
barrier: 362 ± 9 kJ/mol
reaction energy: -17 ± 3 kJ/mol